Calculated reaction energies (gas phase, electronic energies; closed-shell steps only; from a machine-learned potential, ±3 kJ/mol)

# [N-]=[N+]=C/C=C/CS

| product | reaction energy (kJ/mol) |
|---|---|
| SCC1C=CN=N1 | -46 |
| C=C/C=C\N=N/S | 46 |
| N=NC=C=CCS | 96 |

---

# COc1ccc(CC(=O)[SiH3])cc1

| product | reaction energy (kJ/mol) |
|---|---|
| COc1ccc(CC(O)=[SiH2])cc1 | 110 |
| COC1=CC2[SiH2]C(=O)CC2=CC1 | 40 |
| COC1=CCC2=CC1[SiH2]C(=O)C2 | 166 |